Calculated reaction energies (electronic energies, gas phase; relative to separate molecules; products apart, ions in contact; ±0.03 eV)

**C#CCCS.C=[O+][O-]**
* SCCC1=CCOO1, reaction energy -3.43 eV
* SCCC1=COOC1, reaction energy -3.30 eV
* C#CCC[SH]=O.C=O, reaction energy -3.03 eV
* C#CCC(S)COO, reaction energy -2.24 eV

* * *

**C=[O+][O-].O=C(O)CCS**
* O=C(O)CCSCOO, reaction energy -2.26 eV
* OC1(CCS)OCOO1, reaction energy -1.74 eV
* C=O.O=[SH]CCC(=O)O, reaction energy -2.98 eV
* C=O.O=C(O)CC(O)S, reaction energy -3.98 eV

* * *

**O=CO.SCc1cccs1**
* O=COC1C=C(CS)SC1, reaction energy +0.15 eV
* O=COC1(CS)CC=CS1, reaction energy +0.30 eV
* O=CO[C@@H]1C=CS[C@H]1CS, reaction energy +0.17 eV
* O=C[O-].SCC1=CCC=[S+]1, reaction energy +1.71 eV
* O=COC1CC=C(CS)S1, reaction energy +0.20 eV
* OC(O)C1C=CS/C1=C\S, reaction energy +0.58 eV
* O[C@@H]1O[C@@H]2C=C[C@@]1(CS)S2, reaction energy +1.04 eV
* O=C(O)C1(CS)C=CCS1, reaction energy -0.33 eV